Calculated relative energies of isomers, eV (gas phase, no zero-point energy; best shapes found; machine-learned potential, ±0.03 eV)

CN(C)[C@H]1C(=O)N[C@@H]1CO  0.00
CN(C)[C@H]1OC[C@H]1NC=O  0.28
CN(C)C(=C=O)C(N)CO  0.81
CN(C)[C@@H]1[C@H]2CO[C@]1(O)N2  1.04